[4+2] cycloaddition, calculated barrier and reaction energy (electronic energies, gas phase; relative to separate molecules; closed-shell steps only; from a machine-learned potential, ±0.8 kcal/mol)

(barrier, reaction energy; kcal/mol)
NC1OC=C1O.O=C1C/C1=C\O → N[C@H]1O[C@H]2OC3=C(C3)[C@H](O)[C@]21O: 22.5, -22.3
C=CN1NC1C.CCC#CC=O → CCC1=C=CO[C@H](N2N[C@@H]2C)C1: 32.4, -7.2
CC1C=NC1=S.FC1C=CS1 → C[C@H]1C2=N[C@@H]1[C@H]1S[C@H](F)[C@H]1S2: 25.8, -8.7
C=COOF.N=C(Cl)C=O → FOOC1COC=C(Cl)N1: 34.7, -21.2
CC1(Cl)C=CO1.O=N/C(S)=C\F → C[C@]1(Cl)O[C@@H]2ON=C(S)[C@@H](F)[C@@H]21: 16.6, -63.2
C=C(C)C#CS.O=c1cc(O)oo1 → CC1=C=C(S)[C@H]2C(=O)OO[C@@]2(O)C1: 32.9, -14.4
N/C=C/CF.O=c1nc(Cl)[pH]o1 → N[C@H]1[C@H](CF)OC2=N[C@@]1(Cl)PO2: 57.6, 40.0
C=CCBC=O.S=C1N=CCN1 → O=CBC[C@H]1CSC2=N[C@@H]1CN2: 38.0, 14.4
C=Nc1cnoc1.O[C]C1=NS1 → O[C][C@]12SN1CN=C1C=NO[C@@H]12: 12.6, -29.4
C=CCBC=O.S=C1N=CCN1 → O=CBC[C@H]1CSC2=N[C@H]1CN2: 39.7, 14.5
CC1C=NC1=S.FC1C=CS1 → C[C@H]1C2=N[C@H]1[C@H]1S[C@H](F)[C@H]1S2: 24.4, -11.0
C#CCSN.O=C1C/C1=C\F → NSCC1=CC(F)C2=C(C2)O1: 27.3, -28.3